Loss of ammonia, calculated barrier and reaction energy (gas phase, electronic energies; products apart; closed-shell steps only)

(barrier, reaction energy; kcal/mol)
CC#C/C(CN)=C(/N)CC | C=C(C#CC)C(=N)CC.N | 33.9 ± 0.7 | 16.1 ± 0.7
CBCNN | CBC=N.N | 49.0 ± 0.3 | -8.7 ± 0.4
C=CC(=O)C(N)N | C=CC(=O)C=N.N | 53.4 ± 0.5 | 14.2 ± 0.5
NC(N)CCCNO | N.N=CCCCNO | 56.9 ± 0.6 | 14.1 ± 0.6
C[C@H](Br)O[C@@](N)(F)[C@H](C)N | C=C[C@](N)(F)O[C@H](C)Br.N | 72.9 ± 0.7 | 21.6 ± 0.7
C=C(C)C(=O)CCN(C)N | C=NCCC(=O)C(=C)C.N | 74.6 ± 0.7 | -8.7 ± 0.7